Calculated barriers (gas phase, no zero-point energy; relative to separate molecules; from a machine-learned potential, ±0.9 kcal/mol)

CO/[CH:4]=C/C=[CH2:3].CP(C)C[C:1](Cl)=[O:2] → CO[C@@H:4]1C=C[CH2:3][O:2][C@:1]1(Cl)CP(C)C ([4+2] cycloaddition): formed C1–C4, O2–C3; barrier 34 kcal/mol

CO/[CH:3]=C/C=[CH2:2].CP(C)[CH2:1]C(=O)Cl → CO[CH2:3]/C=C\[CH2:2][CH:1](C(=O)Cl)P(C)C (addition): broken C1–H4; formed C1–C2, H4–C3; barrier 56 kcal/mol